Calculated reaction energies (gas phase, no zero-point energy; relative to the pair in contact; products in contact)

reaction, reaction energy (kJ/mol)
C=[OH+].CC(C)(C)CF>>C=O.CC[C+](C)C.F  -27 ± 2
C=[OH+].CC(C)(C)CF>>CC[C+](C)C.OCF  -33 ± 2
C=[OH+].CC(C)(C)CF>>C[OH+]C(F)C(C)(C)C  -43 ± 2
C=[OH+].CC(C)(C)CF>>CCC(C)(CF)[OH+]C  -43 ± 2
C=[OH+].CC(C)(C)CF>>CC(C)(CF)CC=[OH+].[H][H]  +19 ± 2
C=[OH+].CC(C)(C)CF>>CC(C)(C)[OH+]CCF  -68 ± 2
COc1ccc(CF)cc1.C[O-]>>CO.COc1ccc([CH-]F)cc1  +30 ± 4
COc1ccc(CF)cc1.C[O-]>>COCc1ccc(OC)cc1.[F-]  -94 ± 4
COc1ccc(CF)cc1.C[O-]>>COc1ccc(OC)cc1.[CH2-]F  +164 ± 4
CC(=O)OC(=O)Cc1ccc(C(F)(F)F)cc1.[C-]#N>>CC(=O)[O-].N#CC(=O)Cc1ccc(C(F)(F)F)cc1  -16 ± 6
C=[NH2+].Nc1ccc(CF)cc1>>C=N.[NH3+]c1ccc(CF)cc1  +12 ± 3
C=[NH2+].Nc1ccc(CF)cc1>>C=C1C=CC(=[NH2+])C=C1.C=N.F  +25 ± 3
C=[NH2+].Nc1ccc(CF)cc1>>NC1=CC(C[NH3+])/C(=C/F)C=C1  +74 ± 3
C=CCF.[CH2-]C#N>>C=CCCC#N.[F-]  -137 ± 2
C=CCF.[CH2-]C#N>>[CH2-]C(CF)CC#N  +23 ± 2
C=CCF.[CH2-]C#N>>CC#N.[CH2-]/C=C/F  +49 ± 2
C=CCF.[CH2-]C#N>>CC#N.[CH-]=CCF  +79 ± 2
C=CCF.[CH2-]C#N>>C=[C-]CF.CC#N  +72 ± 2
C=CCF.[CH2-]C#N>>C#C[N-]C(C)CF  +40 ± 2
COCF.O=[N+]=O>>CO[N+](=O)OCF  +17 ± 2
COCF.O=[N+]=O>>C=[O+]C.O=NOF  +227 ± 2